Calculated barriers for different R in [R]C=C with formic acid (addition) (gas phase, electronic energies; relative to separate molecules; lowest routes found; from a machine-learned potential)

R = 4-(trifluoromethyl)phenyl: C=Cc1ccc(C(F)(F)F)cc1.O=CO → CC(OC=O)c1ccc(C(F)(F)F)cc1

barrier, kcal/mol
C=CCC#N.O=CO → CC(CC#N)OC=O: 35.2 ± 0.6
C=CCF.O=CO → CC(CF)OC=O: 34.3 ± 0.5
C=CSC.O=CO → CSC(C)OC=O: 28.7 ± 0.5
C=CC(F)F.O=CO → CC(OC=O)C(F)F: 36.6 ± 0.6
C=C.O=CO → CCOC=O: 35.9 ± 0.2
C=Cc1ccco1.O=CO → CC(OC=O)c1ccco1: 34.2 ± 0.5
C=Cc1ccc(C(F)(F)F)cc1.O=CO → CC(OC=O)c1ccc(C(F)(F)F)cc1: 35.0 ± 1.1
C=CC#N.O=CO → CC(C#N)OC=O: 41.8 ± 0.5
C#CC=C.O=CO → C#CC(C)OC=O: 38.8 ± 0.3
C=CO.O=CO → CC(O)OC=O: 24.6 ± 0.2
C=CCO.O=CO → CC(CO)OC=O: 30.0 ± 0.3
C=COC(C)=O.O=CO → CC(=O)OC(C)OC=O: 29.1 ± 0.4
C=CCC.O=CO → CCC(C)OC=O: 32.0 ± 0.3
C=COC.O=CO → COC(C)OC=O: 22.9 ± 0.3
C#CCC=C.O=CO → C#CCC(C)OC=O: 33.3 ± 0.3